Calculated relative energies of isomers, eV (gas phase, electronic energies; best shapes found)

O=C1NCC=COC1CF  0.00
C=C[C@@H]1OC(=N)[C@@H](CF)O1  0.48 ± 0.03
C=C[C@H](O)O[C@@H](C#N)CF  0.72 ± 0.03

---

C[C@@H]1CS[SiH2][C@@]1(C)O  0.00
CC(=O)C(C)CS[SiH3]  0.31 ± 0.02
CCCS[SiH2]C(C)=O  0.38 ± 0.02
C=C(C)C(C)(O)[SiH2]S  0.65 ± 0.02
C[C@H](CS)[C@]1(C)O[SiH2]1  1.15 ± 0.02
CC(=O)C(C)C[SH+][SiH2-]  2.27 ± 0.02

---

CC1(C)CC(F)CC1=O  0.00
CC1(C)CC(F)C=C1O  0.40 ± 0.03
CC1(C)C(O)=CCC1F  0.51 ± 0.03
CC(C)CC(F)C=C=O  1.09 ± 0.03

---

C=C1CC=C1OCC  0.00
C=C=C(C=C)OCC  0.33 ± 0.01
C#C/C(=C\C)OCC  0.34 ± 0.01

---

C=C(C)C(=C)/C(F)=C/Br  0.00
CC1=C(/C(F)=C/Br)CC1  0.13 ± 0.03
CC1=CC/C1=C(/F)CBr  0.18 ± 0.03
C=C1CC/C1=C(\F)CBr  0.19 ± 0.03
CC1=CC/C1=C(\F)CBr  0.20 ± 0.03
C[C@@]12C[C@H]1/C2=C(/F)CBr  1.34 ± 0.03

---

C#CCC1=CCCC(C)C1=O  0.00
C#CCC1=C(O)C(C)CC=C1  0.53 ± 0.02
CC1CCC=C(C2C=C2)C1=O  0.90 ± 0.02
C[C@@H]1CCC=C2C=C=C[C@]21O  2.08 ± 0.09

---

C=C1C=[S+]C([S-])=C1  0.00
C=C(C=S)C=C=S  0.08 ± 0.09
S=CC1=CC(=S)C1  0.17 ± 0.09
C=C(C#CS)C=S  0.74 ± 0.09

---

NC1CCCN1CF  0.00
CCCN(C=N)CF  0.13 ± 0.02
N=CCCCNCF  0.53 ± 0.02
C=NC(N)CCCF  0.66 ± 0.02
NC1C[CH-]C[NH+]1CF  3.30 ± 0.02

---

B[C@@]1(C(=O)C#N)C[C@@H]1CCl  0.00
B/C(C/C=C/Cl)=C(/O)C#N  0.05 ± 0.03
[OH+]=C1C2=N[BH-]2C12CC2CCl  2.13 ± 0.03

---

CC1(P)S/C1=C/CF  0.00
CC(P)=C=C(S)CF  0.32 ± 0.02
C=C=C(F)C(C)(P)S  0.55 ± 0.02
CC(P)(S)C#CCF  0.61 ± 0.02